Calculated barriers (gas phase, electronic energies; ±0.6 kcal/mol)

product, barrier (kcal/mol)

# C[C@]1(C(=[NH2+])O)[BH2-][C@H]1C#N
C[C@]1(C(N)=O)[BH2-][C@H]1C#[NH+]	27.8
C[C@]1(C#[NH+])[BH2-][C@H]1C#N.O	63.9